Loss of methane, calculated (electronic energies, gas phase; products apart, ions in contact; closed-shell steps only; from a machine-learned potential)

(barrier, reaction energy; kcal/mol)
C/C(=C/NCN)C(C)C>>C.C/C=C(C)\C=N\CN  71 ± 1  13 ± 1
CCC(O)(CO)C(C)=O>>C.CCC1(O)COC1=O  88 ± 1  15 ± 1
CC(C)([OH2+])B(O)O>>C.CC(=[OH+])B(O)O  57 ± 1  8 ± 1
C[SiH2][C@@](C)(N)[C@@](C)(O)C=N>>C.C[SiH2]C(C)(N)C(=O)C=N  95 ± 1  11 ± 1
CCC(C)(C)[OH2+]>>C.CCC(C)=[OH+]  54 ± 1  3 ± 1
CC(C)(C)C(C)(C)[OH2+]>>C.CC(=[OH+])C(C)(C)C  53 ± 1  0 ± 1
CC1(C)CCCC1(C)C>>C.CC1(C)[C@@H]2CC[C@@]21C  103 ± 2  46 ± 1
C#C[C@@H](C)[C@@]1(CC)NC1(C)C>>C.C#C[C@@H](C)[C@@]1(CC)N=C1C  103 ± 1  21 ± 1
C=CC(C)(CCN)C(=C)C>>C.C#CC(C)(C=C)CCN  120 ± 1  32 ± 1
C/C(S)=C1\CSC1C>>C.CC(=S)C1=CSC1  62 ± 1  13 ± 1
C=CC(=S)OCC(C)O>>C.C=CC(=S)OCC=O  104 ± 2  15 ± 1
C[C@@]1(S)N=C(N)CN[C@H]1O>>C.NC1=CNC(O)C(S)=N1  78 ± 1  22 ± 1
CC(P)P(C)O>>C.CP(O)C=P  86 ± 2  19 ± 1